Calculated relative energies of isomers, kcal/mol (electronic energies, gas phase; best shapes found; ±0.5 kcal/mol)

| isomer | energy |
|---|---|
| CCC1=CCSCC1 | 0 |
| C=C/C(=C/C)CCS | 17 |
| C=CC1(CC)CCS1 | 17 |
| C=CC(S)(C=C)CC | 24 |
| C=C=C(CC)CCS | 31 |

| isomer | energy |
|---|---|
| C=C1OCC(C)/C1=C/O | 0 |
| C=C(C=C=O)OCCC | 10 |
| CCCOC(C)=C=C=O | 13 |
| CC1=C=C(O)CCCO1 | 23 |
| C=C(C#CO)OCCC | 44 |
| CCCOC1=C([C]O)C1 | 93 |

| isomer | energy |
|---|---|
| CN1CC(=N)[N+]([O-])=C1O | 0 |
| C=NCC(=N)/C(O)=N/O | 9 |
| CN1CC(=N)C(O)=[N+]1[O-] | 20 |
| CN1CC(=N)C1(O)N=O | 39 |

| isomer | energy |
|---|---|
| C=C(C=C=S)CCl | 0 |
| C=CC(=C=S)CCl | 1 |
| S=C1CC=C1CCl | 2 |
| C=C1CC(Cl)C1=S | 2 |
| S=C1C=CC1CCl | 3 |
| SC1=CC/C1=C\Cl | 8 |
| S=C1[C@@H]2C[C@]12CCl | 20 |
| C=C1C(=S)C1CCl | 25 |
| SC1=C2CC12CCl | 53 |

| isomer | energy |
|---|---|
| CCCC(C)=N | 0 |
| C=C(N)CCC | 4 |
| C=C([NH3+])[CH-]CC | 67 |
| [CH-]=C([NH3+])CCC | 75 |

| isomer | energy |
|---|---|
| C=C(C)[C@@H](O)[C@@H](Br)[Si@@H](C)O | 0 |
| C=C(CO[SiH2]C)C(O)CBr | 23 |
| C[Si@@H]1[C@H](Br)[C@H](O)[C@@]1(C)CO | 41 |
| C=C(CO)[C@@H](O)[C@@H](Br)[SiH2]C | 49 |
| C[SiH2][C@H](Br)[C@@H]1O[C@@]1(C)CO | 53 |

| isomer | energy |
|---|---|
| C=C/N=C(\N)C(C)N=C | 0 |
| C=C=NC(=N)C(C)NC | 15 |
| C=C=NC(N)(C=C)NC | 22 |
| C=C=N[C@@]1(N)[C@@H](C)N1C | 31 |

| isomer | energy |
|---|---|
| CB1NC[C@@H](C)[C@@H]1C | 0 |
| C=C1[BH-](C)[NH2+]CC1C | 36 |
| C[BH-]1[NH2+]C2C(C)C12C | 57 |

| isomer | energy |
|---|---|
| CC1CSC1(C)C | 0 |
| CC(C)(C)C1CS1 | 1 |
| CC(C)(C)CC=S | 4 |
| C=C(S)C(C)(C)C | 4 |
| CC(C)(C)/C=C/S | 4 |
| CC(C)(C)/C=C\S | 6 |

| isomer | energy |
|---|---|
| C=C/C(C)=C/C(O)=C(/O)F | 0 |
| CC1=CCC1/C(O)=C(/O)F | 9 |
| C=C=CC/C=C(\O)C(O)F | 13 |